[1,2] hydrogen shift, calculated barrier and reaction energy (gas phase, electronic energies; closed-shell steps only; from a machine-learned potential, ±0.6 kcal/mol)

barrier, reaction energy in kcal/mol
CC(=O)N/C=C(\[O-])CN → CC([O-])/N=C/C(=O)CN: 59.7, 32.2
CCCC1(Cl)CN1 → CCCC1(Cl)[CH-][NH2+]1: 66.7, 49.5
CC/N=C(/N)C(C)=O → C/C=[NH+]/C(N)=C(/C)[O-]: 69.8, 18.2
COC1(C)CC=NOC1 → COC1(C)C[C]NOC1: 75.9, 34.5
C/N=C\C(Cl)CCl → CN[C]C(Cl)CCl: 79.4, 23.7
CNc1c(O)ccoc1=O → CNc1c(O)c[c-][oH+]c1=O: 96.8, 76.1